Calculated relative energies of isomers, kcal/mol (gas phase, no zero-point energy; best shapes found; machine-learned potential, ±0.4 kcal/mol)

CCC(CC)C(C)=S  0.0
CCCCCC(C)=S  0.8
CC[C@@H]1CC[C@@]1(C)S  6.0

NC(=O)NCO  0.0
N/C(O)=N\CO  15.8
N=C(O)NCO  16.2
N=C([O-])[NH2+]CO  31.2
[NH3+]/C([O-])=N/CO  36.2